Loss of methanethiol, calculated (gas phase, no zero-point energy; closed-shell steps only)

(barrier; eV)
CSC(O)(CCl)/C(C)=N/O | C/C(=N\O)C(=O)CCl.CS | 2.10 ± 0.03
CSC(C)/C=C(\O)S | C/C=C/C(O)=S.CS | 2.00 ± 0.03
OC1(CS)CC1 | CS.O=C1CC1 | 4.35 ± 0.02
C=C1C(C(O)SC)=NC1(O)O | C=C1C(C=O)=NC1(O)O.CS | 2.26 ± 0.03
CSC(O)(CCl)/C(C)=N/O | CC(=N\O)/C(O)=C/Cl.CS | 2.43 ± 0.09
CC/N=C/C(=O)SC | CCN=C=C=O.CS | 3.27 ± 0.02
CSC1=NC(C)(SC)C=CC1 | CS.CSc1cccc(C)n1 | 1.41 ± 0.03
C=C[C@](N)(CC)[C@H](S)SC | C=CC(N)(C=S)CC.CS | 1.49 ± 0.03
CSC(C)(C=C=N)CS | C/C(=C/C#N)CS.CS | 1.59 ± 0.03
CSC1(CO)CCNN1 | CS.OCC1=NNCC1 | 1.73 ± 0.03
CSC(C)/C=C(\O)S | C/C=C/C(=O)S.CS | 1.15 ± 0.03
COC(C)(SC)C(C)(C)CF | C=C(OC)C(C)(C)CF.CS | 2.38 ± 0.04